Calculated relative energies of isomers, kcal/mol (gas phase, no zero-point energy; best shapes found; machine-learned potential)

isomer,energy
OC(S)C=C=S,0
OC=C=C(S)S,11 ± 1
OC(S)C#CS,15 ± 1
O/C=C(/S)[C]S,23 ± 1
OC([S-])C=C=[SH+],59 ± 2

isomer,energy
C/N=C(\[SiH3])C=C=C=O,0
C/N=C1\C(=C=O)C1[SiH3],2 ± 1
CN(C=[SiH2])C=C=C=O,5 ± 1
CN1C(=C=C=O)C1[SiH3],12 ± 1
C/N=C1\C#COC1[SiH3],67 ± 1

isomer,energy
CC1=CN=CC(C)O1,0
C=C[C@@H]1N=C[C@H](C)O1,6 ± 1
C=C[C@@H]1N=C[C@@H](C)O1,6 ± 1
C=C/C=N\CC(C)=O,8 ± 1
C=CC(N=C)C(C)=O,11 ± 1
C=C/C=N\C=C(/C)O,12 ± 1
C=CC1NCC(=C)O1,12 ± 1
C=C/C=[NH+]\C=C(\C)[O-],14 ± 1
C=C/C=N\CC(=C)O,17 ± 1

isomer,energy
CC1=C(SC=S)C1Cl,0
CC1=CC1(Cl)SC=S,2 ± 1
CC1=C(Cl)C1SC=S,4 ± 1
CC1(SC=S)C=C1Cl,11 ± 1

isomer,energy
N[C@@H]1[C@H](CO)[C@@H]1/C(S)=C\C=O,0
N[C@@H]1[C@@H]2CO[C@@](S)(/C=C/O)[C@H]12,0
N[C@@H]1[C@H](CO)[C@@H]1C(=S)/C=C/O,0
N[C@@H]1[C@H](C=O)[C@@H]1/C(S)=C\CO,4 ± 1

isomer,energy
CC1CC=CNC1,0
CC(C)/C=C/C=N,10 ± 1
C[C@@H]1C[C@@H]1/C=C\N,21 ± 1
C[C@@H]1C[C@H]1/C=C/N,22 ± 1
CC(C)C=C=CN,28 ± 1
CC(C)C1C=CN1,30 ± 1